Computed barriers and reaction energies (gas phase, electronic energies; products apart; closed-shell steps only; machine-learned potential)

CN(C)/C([CH2:1][C:3](C)(C)[CH3:4])=[N:2]\O → CN(C)C(=[CH2:1])[NH:2]O.C[C:3](C)=[CH2:4] (fragmentation): broken C1-C3, C4-H5; formed N2-H5; ΔE = 33.8 ± 0.8 kcal/mol, barrier 63.1 ± 0.8 kcal/mol

CC(C)(C)C/C(=N/[OH:1])[N:2](C)[CH3:3] → CC(C)(C)C/C(N=[O:1])=[N:2]/C.[CH4:3] (loss of methane): broken O1-H4, N2-C3; formed C3-H4; ΔE = 25.7 ± 2.1 kcal/mol, barrier 81.9 ± 0.8 kcal/mol

C/C(CF)=[N:1]/[OH:2] → C/C(CF)=[NH+:1]/[O-:2] ([1,2] hydrogen shift): broken O2-H3; formed N1-H3; ΔE = 11.1 ± 0.4 kcal/mol, barrier 56.5 ± 0.4 kcal/mol

O/[N:2]=C(\CF)[CH3:1] → O[NH:2]C(CF)=[CH2:1] ([1,3] hydrogen shift): broken C1-H3; formed N2-H3; ΔE = 14.0 ± 0.4 kcal/mol, barrier 70.4 ± 0.4 kcal/mol

C/C(=N/[OH:2])[CH2:1]F → C/C(N=[O:2])=[CH:1]\F.[H:3][H:4] (loss of hydrogen): broken C1-H3, O2-H4; formed H3-H4; ΔE = 47.8 ± 0.4 kcal/mol, barrier 77.4 ± 0.4 kcal/mol

C/[C:1](CF)=N/[OH:2] → C[CH:1](CF)N=[O:2] ([1,3] hydrogen shift): broken O2-H3; formed C1-H3; ΔE = 17.3 ± 0.4 kcal/mol, barrier 80.0 ± 0.4 kcal/mol

O/N=C(/[CH3:1])[CH2:2][F:3] → ON=C1[CH2:1][CH2:2]1.[FH:3] (loss of hydrogen fluoride): broken C1-H4, C2-F3; formed C1-C2, F3-H4; ΔE = 35.1 ± 0.4 kcal/mol, barrier 93.0 ± 2.0 kcal/mol

O/N=C(/B(O)O)[CH2:1][CH:2]1C[O:3]1 → O/N=C(B(O)O)\[CH:1]=[CH:2]\C[OH:3] (rearrangement): broken C1-H4, C2-O3; formed O3-H4; ΔE = -11.9 ± 0.7 kcal/mol, barrier 57.6 ± 0.7 kcal/mol

OB(O)/C(=N/[OH:2])[CH2:1][CH:3]1CO1 → C1O[CH2:3]1.OB(O)C(N=[O:2])=[CH2:1] (fragmentation): broken C1-C3, O2-H4; formed C3-H4; ΔE = 41.3 ± 0.7 kcal/mol, barrier 79.4 ± 0.7 kcal/mol

C=CC([C:1]#C[CH3:2])[CH:3]=[CH2:4] → C=C[C@@H]1[C:1](=C=[CH2:2])[C@@H:3]1[CH3:4] (rearrangement): broken C2-H5; formed C1-C3, C4-H5; ΔE = 16.1 ± 0.3 kcal/mol, barrier 57.7 ± 0.3 kcal/mol

CC#CC([CH:2]=[CH2:1])[CH:3]=[CH2:4] → CC#C[C@H]1[C@H:2]2[CH2:1][CH2:4][C@@H:3]12 (rearrangement): formed C1-C4, C2-C3; ΔE = 8.1 ± 0.3 kcal/mol, barrier 63.7 ± 2.0 kcal/mol

C=C[CH:1](C#[C:2]C)[CH:3]=[CH2:4] → C=C[CH:1]=C=[CH:2]C.[CH:3]#[CH:4] (loss of acetylene): broken C1-C3, C4-H5; formed C2-H5; ΔE = 35.5 ± 0.3 kcal/mol, barrier 68.0 ± 0.3 kcal/mol

CC#C[CH:3](C=[CH2:4])[CH:2]=[CH2:1] → CC#C/[CH:3]=C\[CH3:4].[CH:1]#[CH:2] (loss of acetylene): broken C1-H5, C2-C3; formed C4-H5; ΔE = 32.0 ± 0.3 kcal/mol, barrier 68.8 ± 0.3 kcal/mol

C=CC(C=[CH2:3])[C:1]#[C:2]C → C=CC1C=[CH:3][C:2](C)=[CH:1]1 (rearrangement): broken C3-H4; formed C1-H4, C2-C3; ΔE = -34.2 ± 0.3 kcal/mol, barrier 77.1 ± 0.3 kcal/mol

CC#CC(C=[CH2:1])[CH:2]=[CH2:3] → CC#CC1C=[CH:1][CH2:3][CH2:2]1 (rearrangement): broken C1-H4; formed C1-C3, C2-H4; ΔE = -19.4 ± 0.3 kcal/mol, barrier 104.4 ± 0.4 kcal/mol

C/C(=C(\CS)[CH3:1])[N:2]1C[S:3]1 → C/C(C(CS)=[CH2:1])=[N:2]/C[SH:3] (rearrangement): broken C1-H4, N2-S3; formed S3-H4; ΔE = -15.1 ± 0.6 kcal/mol, barrier 30.9 ± 2.1 kcal/mol

C/C(CS)=C(/C)[N:1]1[CH2:2][S:3]1 → C/C(CS)=C(C)\[N:1]=[CH:2]\[SH:3] (rearrangement): broken N1-S3, C2-H4; formed S3-H4; ΔE = -21.8 ± 0.6 kcal/mol, barrier 37.5 ± 2.1 kcal/mol

C/C(=C(/C)[N:2]1C[S:3]1)[CH2:1]S → CC(/C(C)=[N:2]/C[SH:3])=[CH:1]/S (rearrangement): broken C1-H4, N2-S3; formed S3-H4; ΔE = -20.1 ± 0.6 kcal/mol, barrier 46.3 ± 0.6 kcal/mol

CC(S)(ON)C1=N[CH2:1][CH2:2]1 → CC(S)(ON)C(N=[CH2:1])=[CH2:2] (ring opening): broken C1-C2; ΔE = 1.7 ± 0.6 kcal/mol, barrier 38.9 ± 0.6 kcal/mol

C[C:1](C1=NCC1)([SH:2])[O:3]N → C[C:1](C1=NCC1)=[S:2].N[OH:3] (fragmentation): broken C1-O3, S2-H4; formed O3-H4; ΔE = 12.7 ± 0.6 kcal/mol, barrier 41.7 ± 0.6 kcal/mol

CC(S)(O[NH2:1])[C:2]1=[N:3]CC1 → C[C@]1(S)O[NH:1][C@@:2]12CC[NH:3]2 (rearrangement): broken N1-H4; formed N1-C2, N3-H4; ΔE = 4.4 ± 0.6 kcal/mol, barrier 51.7 ± 0.7 kcal/mol

NO[C:2](C1=NCC1)([CH3:1])[SH:3] → NO[C:2](C1=NCC1)=[CH2:1].[SH2:3] (loss of hydrogen sulfide): broken C1-H4, C2-S3; formed S3-H4; ΔE = 20.8 ± 0.6 kcal/mol, barrier 53.5 ± 0.6 kcal/mol

CC(ON)([SH:1])[C:2]1=NC[CH2:3]1 → CC1(ON)[S:1]/[C:2]1=N\C[CH3:3] (rearrangement): broken S1-H4, C2-C3; formed S1-C2, C3-H4; ΔE = -3.5 ± 0.6 kcal/mol, barrier 68.6 ± 0.6 kcal/mol